Calculated reaction energies (gas phase, no zero-point energy; reactants and products apart)

Reactant: C=CC=N.C=CO
Product: OC1CCC=CN1
Reaction energy: -39.9 ± 0.5 kcal/mol

Reactant: C=CC=N.C=CO
Product: N=CCCCC=O
Reaction energy: -30.9 ± 0.5 kcal/mol

Reactant: C=CC=N.C=CO
Product: OC1CC=CNC1
Reaction energy: -36.0 ± 0.5 kcal/mol

Reactant: C=CC=N.C=CO
Product: C=C=CNC(C)O
Reaction energy: -6.1 ± 0.5 kcal/mol

Reactant: C=CC=N.C=CO
Product: C=COC(C)C=N
Reaction energy: -15.1 ± 0.5 kcal/mol

* * *

Reactant: C=CO.N=Cc1ccc(Cl)cc1
Product: NC(CC=O)c1ccc(Cl)cc1
Reaction energy: -24.5 ± 0.8 kcal/mol

Reactant: C=CO.N=Cc1ccc(Cl)cc1
Product: N=CC1=C[C@@H]2C(Cl)=C[C@H]1C[C@@H]2O
Reaction energy: 2.2 ± 0.8 kcal/mol

Reactant: C=CO.N=Cc1ccc(Cl)cc1
Product: N=C[C@@H]1C=CC(Cl)=C[C@H]1CC=O
Reaction energy: 7.8 ± 0.8 kcal/mol

* * *

Reactant: C=CO.C=N
Product: NCCC=O
Reaction energy: -31.6 ± 0.3 kcal/mol

Reactant: C=CO.C=N
Product: C=N.CC=O
Reaction energy: -9.3 ± 0.4 kcal/mol

Reactant: C=CO.C=N
Product: C=COCN
Reaction energy: -18.8 ± 0.3 kcal/mol

Reactant: C=CO.C=N
Product: CNCC=O
Reaction energy: -22.9 ± 0.3 kcal/mol

* * *

Reactant: C=CO.COc1ccc(C=N)cc1
Product: CO[C@]12C=C[C@](C=N)(C=C1)[C@@H](O)C2
Reaction energy: 7.0 ± 0.9 kcal/mol

Reactant: C=CO.COc1ccc(C=N)cc1
Product: COC1=C[C@@H]([C@H](C)O)C(=C=N)C=C1
Reaction energy: 13.4 ± 0.9 kcal/mol

* * *

Reactant: C=CCC=N.C=CO
Product: CC(CC=N)CC=O
Reaction energy: -34.3 ± 0.6 kcal/mol

Reactant: C=CCC=N.C=CO
Product: N=CCCCCC=O
Reaction energy: -33.2 ± 0.6 kcal/mol

Reactant: C=CCC=N.C=CO
Product: CC(O)C/C=C\C=N
Reaction energy: -26.2 ± 0.6 kcal/mol

Reactant: C=CCC=N.C=CO
Product: C=CCCNCC=O
Reaction energy: -19.6 ± 0.6 kcal/mol

Reactant: C=CCC=N.C=CO
Product: C=CC/C=N/C(C)O
Reaction energy: -23.5 ± 0.6 kcal/mol

* * *

Reactant: CCC=N.O
Product: CCC(N)O
Reaction energy: -12.6 ± 0.3 kcal/mol

Reactant: CCC=N.O
Product: CC.N=CO
Reaction energy: -2.3 ± 0.3 kcal/mol